Isomers, calculated energies in kcal/mol (electronic energies, gas phase; best shapes found; ±0.5 kcal/mol)

isomer,energy
C=C[C@@H](O)[C@@H](C)C(C)=O,0
C=C1OCC[C@@H](O)[C@H]1C,2
C=C[C@H](C)[C@H](O)CC=O,8
C=C(OCC)C(C)C=O,9
C=C(CC)OCCC=O,11
C=C[C@@H](O)[C@@H](C)C(=C)O,11
C/C=C(\C)OCCC=O,11

---

isomer,energy
O=C/C=C\S,0
C=CSC=O,0
O=C/C=C/S,1
O/C=C/C=S,5
O=CCC=S,6
C=COC=S,12

---

isomer,energy
C#C/C=C/C#N,0
C=C1C=C1C#N,26
C#CC=C=C=N,40
C1=CC#CNC=1,66

---

isomer,energy
CC(=O)SC(F)(F)F,0
CC(=S)OC(F)(F)F,2
C=C(S)OC(F)(F)F,14

---

isomer,energy
CS(=O)(=O)CC(=S)Br,0
CS(=O)(=O)/C=C(\S)Br,4
CS(=O)(O)=CC(=S)Br,30
C=S(=O)(O)CC(=S)Br,46
C=S1(=O)CC(Br)SO1,52

---

isomer,energy
S=C(CCl)CBr,0
ClC1(CBr)CS1,1
S/C(=C/Cl)CBr,1
ClCC1(Br)CS1,1
S/C(=C/Br)CCl,3
C=C(CBr)SCl,5